Calculated reactions (gas phase, no zero-point energy; relative to separate molecules; closed-shell steps only; from a machine-learned potential)

Start: NCC1CCC=C1Cl
1. C=N.ClC1=CCCC1; barrier 54.0 ± 0.6 kcal/mol
2. Cl[C@@]12CCC[C@@H]1CN2; barrier 75.8 ± 0.6 kcal/mol
3. N[C@@H]1CC[C@@H]2C[C@@]21Cl; barrier 80.7 ± 2.1 kcal/mol

Start: CC[C@@H](C=O)[C@](C)(O)CC
1. CC/C=C\O.CCC(C)=O; barrier 36.1 ± 0.4 kcal/mol
2. C/C=C(\C)C(C=O)CC.O; barrier 70.5 ± 0.4 kcal/mol
3. C/C=C(/C)C(C=O)CC.O; barrier 72.3 ± 0.4 kcal/mol
4. CC[C@H]1[C@@H](O)CC[C@@]1(C)O; barrier 72.8 ± 0.4 kcal/mol
5. CC/C(=C\O)C(C)(O)CC; barrier 76.0 ± 0.4 kcal/mol
6. CCC(C)=O.CCCC=O; barrier 84.0 ± 0.4 kcal/mol
7. CC.CCC(C=O)C(C)=O; barrier 87.9 ± 0.4 kcal/mol
8. C.CCC(=O)C(C=O)CC; barrier 89.8 ± 0.5 kcal/mol
9. CCCC(C)(CC)OC=O; barrier 102.4 ± 0.4 kcal/mol

Start: CP(CS)SS.C[SiH](N)Cl
1. CP(CS[Si](C)(N)Cl)SS.[H][H]; barrier 41.1 ± 0.7 kcal/mol

Start: C[C@@H]1N[C@@H]1C#C[C@@H]([SiH3])S
1. C=CNC=C=CC([SiH3])S; barrier 46.2 ± 0.6 kcal/mol
2. CC(=N)CC#CC([SiH3])S; barrier 54.4 ± 2.1 kcal/mol
3. C[C@@H]1N[C@@H]1/C=C1/S[C@@H]1[SiH3]; barrier 59.2 ± 0.7 kcal/mol
4. CC(N)C=C=C=C([SiH3])S; barrier 75.7 ± 0.6 kcal/mol
5. C[C@H]1[C@@H]2/C(=C\[C@@H]([SiH3])S)N12; barrier 91.1 ± 0.6 kcal/mol

Start: C=C[C@@](OCC)([SiH2]C)[C@H](C)Cl
1. C/C=C(\OCC)[SiH2]C.C=CCl; barrier 56.9 ± 0.8 kcal/mol
2. C=C.C=C[C@@](O)([SiH2]C)[C@H](C)Cl; barrier 71.3 ± 0.8 kcal/mol
3. C=C=C([SiH2]C)C(C)Cl.CCO; barrier 72.4 ± 0.8 kcal/mol
4. C=C[C@@]1([C@H](C)Cl)O[Si@H]1C.CC; barrier 82.7 ± 0.8 kcal/mol

Start: C=C(Br)P(CC)CO
1. C=O.CC/P=C(\C)Br; barrier 39.0 ± 0.6 kcal/mol
2. C/C(Br)=P\CO.C=C; barrier 54.6 ± 0.6 kcal/mol
3. C=C(Br)PCC.C=O; barrier 56.8 ± 0.6 kcal/mol
4. Br.C#CP(CC)CO; barrier 68.2 ± 0.6 kcal/mol
5. CCP1COCC1Br; barrier 69.6 ± 0.6 kcal/mol
6. CCP1COC1(C)Br; barrier 72.6 ± 0.6 kcal/mol
7. C=C(Br)P(=C)(O)CC; barrier 74.5 ± 2.1 kcal/mol